Loss of ethanol: 4 computed examples (gas phase, electronic energies; products apart; closed-shell steps only; from a machine-learned potential, ±0.5 kcal/mol)

reaction energy in kcal/mol
CCOC(O)(O)C(C)(C)O>>CC(C)(O)C(=O)O.CCO  3.2
CCOC(Cl)(CC)OCO>>C/C=C(/Cl)OCO.CCO  29.0
CCC(CO)C(=O)CCO>>CCC1COC1=O.CCO  12.2
C[C@@H]1CCN[C@H]1CCO>>CC1C=NCC1.CCO  17.2